Retro-[4+2] cycloaddition, calculated barrier and reaction energy (gas phase, no zero-point energy; products apart; closed-shell steps only; from a machine-learned potential)

barrier, reaction energy in kcal/mol
OC1=C[C@H]2CN[C@@H]1SC2 | C=N.OC1=CSCC=C1 | 57.9 ± 0.7 | +28.8 ± 0.7
OC1=C[C@H]2CN[C@@H]1SC2 | C=S.OC1=CNCC=C1 | 43.8 ± 0.6 | +39.8 ± 0.7
C=NC1=NCONO1 | C=NC(=O)N=C.N=O | 20.8 ± 0.6 | +4.4 ± 2.1
C[SiH2]C1(C)N=NCNN1 | C=N/N=C(/C)[SiH2]C.N=N | 64.1 ± 0.6 | +19.6 ± 0.7
CCOC1=NCCC(=O)C1=S | C=C=O.C=NC(=C=S)OCC | 83.5 ± 0.8 | +61.1 ± 0.8
C[C@H]1C[C@@H](O)OC(Cl)=C1F | C/C=C(\F)C(=O)Cl.C=CO | 43.2 ± 0.7 | +19.5 ± 0.7